Calculated reactions, lowest barriers found (gas phase, electronic energies; reactants and products apart; closed-shell steps only; from a machine-learned potential)

product, barrier, reaction energy (kJ/mol)

From C=COC1=N[C@@H](CC)[C@H](C)O1
C=COC(=O)N=C(CC)CC	253 ± 3	-25 ± 3

From CC1=NCCC2NN12
CC1=NC(N)CC=N1	160 ± 9	-146 ± 2
C=C1NCCC2NN12	286 ± 2	39 ± 2  ([1,3] hydrogen shift)

From N[C@@H]1CO[C@H](CF)O1
N=CCOC(O)CF	223 ± 2	48 ± 2
COC(CF)OC=N	426 ± 2	42 ± 2

From [BH3-]O[N+](=O)/C=C\CC(=O)O
[BH3-]O/[N+](O)=C/C=C/C(=O)O	133 ± 3	-10 ± 3  ([1,5] hydrogen shift)
[BH3-]O[N+](O)=C=CCC(=O)O	294 ± 3	116 ± 3  ([1,3] hydrogen shift)
O=C1CC=CO1.[BH3-][OH+]N=O	305 ± 3	53 ± 3

From NC(=O)c1nc(=S)oo1.Nc1nc[nH]c1O
NC(=O)C(=O)N=C=O.Nc1c(O)[nH+]cn1[S-]	8 ± 5	-207 ± 5
NC(=O)C1=N[C@@H](S[C@@]2(N)N=CNC2=O)OO1	105 ± 5	-46 ± 5  (addition)

From OC1CC(CCl)=N1
C=C(CCl)/N=C/O	102 ± 2	-59 ± 2  (ring opening)
C=C(CCl)/N=C\O	174 ± 2	-54 ± 2  (ring opening)
N=C(CCl)CC=O	242 ± 2	-56 ± 2
C=CO.N#CCCl	266 ± 2	21 ± 2  (retro-[2+2] cycloaddition)
OC1C/C(=C\Cl)N1	310 ± 2	3 ± 2  ([1,3] hydrogen shift)
Cl/C=C1\CC=N1.O	317 ± 2	83 ± 2  (loss of water)

From CN(P)C(C)([SiH3])CF
C=C(C)N(C)P.F[SiH3]	140 ± 2	-134 ± 2
CC(CF)[SiH2]N(C)P	240 ± 2	-137 ± 2
CNC(C)(CF)[SiH2]P	246 ± 2	-52 ± 2
C/C([SiH3])=C/F.CNP	316 ± 2	46 ± 2

From ON[C@@H]1C=N[C@@H]1Br
ON/C=C/N=C\Br	132 ± 2	-56 ± 2  (ring opening)
ON/C=C\N=C\Br	146 ± 2	-39 ± 2  (ring opening)
[O-]N[C@@H]1C=[NH+][C@@H]1Br	214 ± 2	167 ± 9  ([1,5] hydrogen shift)

From C/C=C/C(Cl)(CC)COC
CC=C=C(CC)COC.Cl	232 ± 3	124 ± 3  (loss of hydrogen chloride)
C=C.CC/C=C(\Cl)COC	262 ± 3	119 ± 3  (loss of ethylene)
C/C=C/C(C)(Cl)CC.C=O	377 ± 9	34 ± 3  (loss of formaldehyde)
COC[C@@]1(Cl)CC[C@@H](C)C1	421 ± 3	-68 ± 3

From COC(O)OCl.O=C1C[SiH2]1
COC(OCl)O[SiH2]CC=O	82 ± 3	-324 ± 3

From BN(N)/C=N/C.C/C=[BH-]/C#[O+]
BN(/C=N/C)NC(=O)BCC	130 ± 3	-114 ± 3  (addition)

From C=C[C@@](N)(PC)[C@@]1([SiH3])CO1
C=CC(N)(PC)C(=C)O[SiH3]	216 ± 9	-160 ± 3
C[C@H]1P(C)[C@@]1(N)[C@@]1([SiH3])CO1	241 ± 9	-22 ± 3
C=CC(N)(PC)C(=[SiH2])CO	254 ± 3	30 ± 3
C=C[C@@](N)(PC)[C@H]([SiH3])C=O	262 ± 9	-95 ± 3
CP[C@]1(N)[C@H](C)[SiH2][C@@]12CO2	266 ± 3	-25 ± 3